Calculated relative energies of isomers, kcal/mol (gas phase, electronic energies; best shapes found)

F/C(Cl)=C(\F)C=S < FC1=C(Cl)SC1F < FC1=CSC1(F)Cl < FC1=C(F)C(Cl)S1 < F/C=C1/SC1(F)Cl < F[C@@]1(Cl)[C@@H]2S[C@@]21F < FC1(F)C=[S+][C-]1Cl
0, 3 ± 1, 4 ± 1, 5 ± 1, 11 ± 1, 31 ± 1, 38 ± 2

---

CC1=CN=CCCC1 < CC1CC=CC=NC1 < CC1C=CCC=NC1 < C[C@]12CN=CC[C@@H]1C2
0, 2 ± 1, 4 ± 1, 38 ± 1

---

NN1CC1CC(=O)F < [NH3+]N1C[C-]1CC(=O)F ≈ [NH3+]N1[CH-]C1CC(=O)F
0, 64 ± 1, 64 ± 1

---

CNC/C(C=O)=C(\C)O ≈ CNC/C(C=O)=C(/C)O < CNC/C(=C/O)C(C)=O
0, 0, 1 ± 1

---

CO[C@@]1(C)CO[C@H]1CB(C)F < CB/C(F)=C/C(C)(CO)OC < CB[C@H](F)[C@@H]1OC[C@]1(C)OC
0, 45 ± 1, 59 ± 1

---

O=CC1CNC1 < C=C1CNC1O < OC=C1CNC1 < OCC12CN1C2 < [O-]C=C1C[NH2+]C1
0, 3 ± 1, 11 ± 1, 24 ± 1, 42 ± 1